Lowest calculated barriers found (electronic energies, gas phase; products apart; closed-shell steps only; machine-learned potential)

Reactions of F[C@@]12CC[C@@H](C1)SC2
- FC1(CS)CC=CC1: barrier 275 ± 9 kJ/mol, reaction energy 52 ± 2 kJ/mol
- C1=C2CSC(C1)C2.F: barrier 367 ± 2 kJ/mol, reaction energy 252 ± 2 kJ/mol  (loss of hydrogen fluoride)
- C1=C2CCC(C2)S1.F: barrier 376 ± 2 kJ/mol, reaction energy 252 ± 2 kJ/mol  (loss of hydrogen fluoride)
- CCC1CC(F)=CS1: barrier 502 ± 2 kJ/mol, reaction energy 64 ± 2 kJ/mol

Reactions of COC(C)(C)C(C)C[SiH3]
- C=C(C)C(C)C[SiH3].CO: barrier 271 ± 3 kJ/mol, reaction energy 75 ± 3 kJ/mol  (loss of methanol)
- C.CC1C[SiH2]OC1(C)C: barrier 289 ± 3 kJ/mol, reaction energy -172 ± 3 kJ/mol  (loss of methane)
- CC(C)=C(C)C[SiH3].CO: barrier 293 ± 3 kJ/mol, reaction energy 62 ± 3 kJ/mol  (loss of methanol)
- CO[SiH2]CC(C)C(C)C: barrier 297 ± 3 kJ/mol, reaction energy -149 ± 3 kJ/mol

Reactions of CC[C@@H](CC[C@@H](C)O)OC
- CC=O.CCC(CC)OC: barrier 380 ± 2 kJ/mol, reaction energy 57 ± 2 kJ/mol  (loss of acetaldehyde)

Reactions of C=CCC(F)([SiH2]C)C(=N)O
- C=CCC(F)([SiH2]C)C(N)=O: barrier 152 ± 3 kJ/mol, reaction energy -59 ± 3 kJ/mol  ([1,3] hydrogen shift)
- C[SiH2][C@@]1(F)C[C@H](C)OC1=N: barrier 235 ± 3 kJ/mol, reaction energy -43 ± 3 kJ/mol
- C=CCC(F)=C=N.C[SiH2]O: barrier 237 ± 3 kJ/mol, reaction energy 78 ± 3 kJ/mol
- C/[SiH]=C(\F)C(=N)O.C=CC: barrier 287 ± 3 kJ/mol, reaction energy 196 ± 3 kJ/mol  (loss of propene)
- C=CC[C@@]1(F)[C@@H](O)N[Si@@H]1C: barrier 321 ± 3 kJ/mol, reaction energy -27 ± 3 kJ/mol
- C=CC/C(=[SiH]\C)C(=N)O.F: barrier 322 ± 3 kJ/mol, reaction energy 115 ± 3 kJ/mol  (loss of hydrogen fluoride)
- C=C/C=C\[SiH2]C.F.N=C=O: barrier 362 ± 9 kJ/mol, reaction energy 48 ± 3 kJ/mol
- N=C(O)C1(F)CCCC[SiH2]1: barrier 421 ± 3 kJ/mol, reaction energy -71 ± 3 kJ/mol

Reactions of CCC(=O)C(C)C1C=C1
- C/C=C1\O[C@@H]2C[C@@H]2[C@H]1C: barrier 164 ± 2 kJ/mol, reaction energy -99 ± 2 kJ/mol
- C/C=C(/CC)OC1C=C1: barrier 188 ± 2 kJ/mol, reaction energy 78 ± 2 kJ/mol  ([3,3] sigmatropic shift)
- CCC1=C(C)[C@@H]2C[C@@H]2O1: barrier 251 ± 2 kJ/mol, reaction energy -108 ± 2 kJ/mol
- C/C=C(/O)C(C)C1C=C1: barrier 290 ± 2 kJ/mol, reaction energy 53 ± 2 kJ/mol  ([1,3] hydrogen shift)
- CC/C(O)=C(/C)C1C=C1: barrier 306 ± 2 kJ/mol, reaction energy 47 ± 2 kJ/mol  ([1,3] hydrogen shift)

Reactions of C=C(O)OC#CBr
- C=C=O.O=C=CBr: barrier 117 ± 2 kJ/mol, reaction energy -100 ± 2 kJ/mol  (loss of ketene)
- C#CO.O=C=CBr: barrier 207 ± 2 kJ/mol, reaction energy 41 ± 2 kJ/mol
- CC(=O)OC#CBr: barrier 224 ± 2 kJ/mol, reaction energy -102 ± 2 kJ/mol  ([1,3] hydrogen shift)

Reactions of CSC(C)(C(C)C)N(C)C
- CS.[CH2-]/[N+](C)=C(\C)C(C)C: barrier 198 ± 3 kJ/mol, reaction energy 188 ± 3 kJ/mol  (loss of methanethiol)
- C.CSC(=C(C)C)N(C)C: barrier 407 ± 9 kJ/mol, reaction energy 56 ± 3 kJ/mol  (loss of methane)
- C=S.CC(C)C(C)N(C)C: barrier 417 ± 4 kJ/mol, reaction energy 103 ± 3 kJ/mol

Reactions of CCC(C)(OC)N(O)C#CF
- C=C(CC)OC.ON=C=CF: barrier 166 ± 3 kJ/mol, reaction energy -30 ± 3 kJ/mol
- C/C=C(/C)OC.ON=C=CF: barrier 173 ± 3 kJ/mol, reaction energy -19 ± 3 kJ/mol
- CCC(C)(N=C=C(O)F)OC: barrier 206 ± 9 kJ/mol, reaction energy -249 ± 3 kJ/mol  ([1,3] shift of a group)
- CCC(C)(OC)[NH+]([O-])C#CF: barrier 217 ± 3 kJ/mol, reaction energy 112 ± 3 kJ/mol  ([1,2] hydrogen shift)
- C=C(CC)N(O)C#CF.CO: barrier 258 ± 4 kJ/mol, reaction energy 88 ± 3 kJ/mol  (loss of methanol)